Computed activation energies (electronic energies, gas phase; relative to separate molecules; closed-shell steps only; machine-learned potential, ±0.9 kcal/mol)

NC(N)(CO)[CH3:3].O=C1CO[CH:2]=[CH:1]1>>NC(N)(CO)[CH2:3][CH:2]1OCC(=O)[CH2:1]1
broken C3–H4; formed C1–H4, C2–C3
activation energy 84.8 kcal/mol